Computed reactions, easiest found (gas phase, no zero-point energy; relative to separate molecules; products apart, ions in contact)

product, barrier, reaction energy (kcal/mol)

Start: C=CC(=O)CO.CSC=C=S
CSC#CSCCC(=O)CO	27.2 ± 0.8	-13.3 ± 0.8  (addition)
CSC1CC=C(CO)OC1=S	27.4 ± 0.8	-37.2 ± 0.8  ([4+2] cycloaddition)
C=CC(=O)COC(=S)CSC	50.3 ± 0.8	-29.4 ± 0.8  (addition)
OC/C(O)=C/CCSC=C=S	53.9 ± 0.8	-13.8 ± 0.8  (addition)

---

Start: [BH3-][O+]1CC1CCl
BOCCCCl	37.9 ± 0.4	-62.1 ± 0.4
BOC(C)CCl	40.1 ± 0.5	-64.5 ± 0.4
[BH3-][O+]1CC(Cl)C1	53.4 ± 0.5	-3.1 ± 0.4
[BH3-][OH+]C/C=C\Cl	56.2 ± 0.5	-9.8 ± 0.4
[BH3-][OH+]C/C=C/Cl	56.7 ± 0.4	-9.8 ± 0.4
[BH3-][O+](C=C)CCl	81.1 ± 0.4	1.5 ± 0.4

---

Start: CC(=O)OC(C)Br.[CH2-][S+](C)C
CC(=O)[O-].CC(Br)C[S+](C)C	33.1 ± 0.8	-35.9 ± 0.8  (substitution at carbon)

---

Start: CC1=CCC=C1N(C)N
CC1=C(N(C)N)CC=C1	34.5 ± 0.6	3.9 ± 0.6  ([1,5] hydrogen shift)
C=NC1=CCC=C1C.N	71.8 ± 0.6	-8.5 ± 0.6  (loss of ammonia)
CN1NC2(C)CCC=C12	98.7 ± 0.7	23.4 ± 0.6

---

Start: CC/C(=C/[SiH3])C(N)SC
C=S.CC/C(=C/N)C[SiH3]	42.4 ± 0.6	25.2 ± 0.6
CC/C(C=N)=C/[SiH3].CS	49.0 ± 0.6	18.3 ± 0.6  (loss of methanethiol)
CC/C(C=[SiH2])=C/N.CS	54.5 ± 0.6	36.4 ± 0.6  (loss of methanethiol)
CC[C@@]1(C[SiH3])N[C@H]1SC	76.8 ± 0.6	11.5 ± 0.6

---

Start: C1NCOCO1.CC(F)BN
CNCOCOB(N)C(C)F	39.4 ± 0.8	-37.5 ± 0.8
CC(F)[BH-]1[NH2+]COCNCO1	46.1 ± 0.8	-15.3 ± 0.8
CC(F)B(N)C1OCNCO1.[H][H]	58.8 ± 0.8	6.6 ± 0.8
CC(F)(BN)COCNCO	83.4 ± 0.8	-10.2 ± 0.8

---

Start: CN1O[C@@H]2N[C@@]21F
C/N=C(\F)NC=O	26.5 ± 2.1	-92.4 ± 0.5
CN1OC(F)C1=N	36.9 ± 0.5	-29.2 ± 0.5
CN(O)C1(F)C=N1	55.4 ± 0.6	-7.7 ± 0.5
CN1O[C]NC1F	56.2 ± 0.5	-28.6 ± 0.5

---

Start: CSC1(C(C)C)CC(C)=N1
C=C(C)/N=C(\SC)C(C)C	37.6 ± 0.7	-4.7 ± 0.7  (ring opening)
C=S.CC1CC(C(C)C)=N1	47.9 ± 0.7	28.9 ± 0.7
C=C1CC(C(C)C)=N1.CS	61.1 ± 0.7	26.3 ± 0.7  (loss of methanethiol)
C=CC.CSC1=NC(C)C1	63.3 ± 0.7	24.3 ± 0.7  (loss of propene)
CC1=[N+](C)C([S-])(C(C)C)C1	71.3 ± 0.7	16.8 ± 0.7  ([1,3] shift of a group)